Calculated relative energies of isomers, kJ/mol (electronic energies, gas phase; best shapes found; machine-learned potential, ±2 kJ/mol)

| isomer | energy |
|---|---|
| CC1(O)CCSC1 | 0 |
| CSCCC(C)=O | 33 |
| CSC/C=C(/C)O | 63 |